[R]CN=C=O with phosphaethene (addition): computed barriers against R (gas phase, no zero-point energy; relative to separate molecules; lowest routes found; from a machine-learned potential, ±3 kJ/mol)

R = carboxymethyl: C=P.O=C=NCCC(=O)O → C=PN(C=O)CCC(=O)O

R,barrier relative to R = H / kJ/mol,reaction energy / kJ/mol
methylthio,4,-99
ethyl,3,-94
dihydroxyboryl,-1,-114
trifluoromethoxy,10,-106
hydroxymethyl,2,-103
amino,0,-106
methoxymethyl,7,-100
carboxymethyl,5,-93
H,0,-108
4-methoxyphenyl,1,-109
benzyl,-1,-105
4-fluorophenyl,0,-110
(R = H: 158 kJ/mol)